Lowest calculated barriers found (gas phase, electronic energies; products apart; ±0.6 kcal/mol)

{"reactant": "C=NC(N)(Cl)CSCC", "reactions_kcal_mol": [{"product": "C=NC(=N)CSCC.Cl", "barrier": 21.3, "reaction_energy": 11.4, "type": "loss of hydrogen chloride"}, {"product": "C=N/C(N)=C\\SCC.Cl", "barrier": 71.5, "reaction_energy": 15.0, "type": "loss of hydrogen chloride"}]}